Computed reactions, easiest found (gas phase, no zero-point energy; reactants and products apart; ±0.7 kcal/mol)

**BC.OB(O)CF**
- CBOB(O)CF.[H][H]: ΔE -25.3 kcal/mol, barrier 20.1 kcal/mol
- BC(F)B(O)O.C: ΔE -4.1 kcal/mol, barrier 37.3 kcal/mol
- CB(O)O.CBF: ΔE -58.2 kcal/mol, barrier 44.8 kcal/mol

* * *

**C=P(C)(C)C.OCCCF**
- CP(C)(C)(C)OCCCF: ΔE -23.1 kcal/mol, barrier -0.2 kcal/mol
- CP(C)(C)(C)C(CO)CF: ΔE 6.6 kcal/mol, barrier 34.8 kcal/mol
- C.C=P(C)(C)C(F)CCO: ΔE -1.6 kcal/mol, barrier 95.1 kcal/mol

* * *

**C=P(C)(C)C.CCF**
- CCCP(C)(C)(C)F: ΔE -45.9 kcal/mol, barrier 51.9 kcal/mol

* * *

**C=P(C)(C)C.FCOC(F)(F)F**
- CP(C)(C)(C)C(F)OC(F)(F)F: ΔE -3.2 kcal/mol, barrier 24.4 kcal/mol
- CP(C)(C)=CC(F)(F)OCF.F: ΔE -12.9 kcal/mol, barrier 60.1 kcal/mol